Easiest reactions found, calculated (electronic energies, gas phase; reactants and products apart; closed-shell steps only; from a machine-learned potential)

CC(C)=CNC=N
- CC(C)=C/N=C/N: ΔE = -9 ± 2 kJ/mol; barrier 188 ± 2 kJ/mol
- C#N.CC(C)C=N: ΔE = 63 ± 2 kJ/mol; barrier 206 ± 2 kJ/mol
- CC(C)/C=N\C=N: ΔE = 29 ± 2 kJ/mol; barrier 336 ± 2 kJ/mol
- CC(C)=CN1CN1: ΔE = 189 ± 2 kJ/mol; barrier 348 ± 2 kJ/mol


C=[N+]=[N-].CSC(=O)CCF
- CSC1(CCF)N=NCO1: ΔE = -53 ± 3 kJ/mol; barrier 114 ± 3 kJ/mol


CC(N)CC(=O)N1BC1
- CC(N)/C=C(\O)N1BC1: ΔE = 63 ± 3 kJ/mol; barrier 212 ± 3 kJ/mol
- C=C(O)N1BC1.CC=N: ΔE = 159 ± 3 kJ/mol; barrier 213 ± 3 kJ/mol
- C=C(OC(C)N)N1BC1: ΔE = 86 ± 3 kJ/mol; barrier 264 ± 3 kJ/mol
- C=CCC(=O)N1BC1.N: ΔE = 82 ± 3 kJ/mol; barrier 298 ± 3 kJ/mol


C=CB(C=C)/C(C)=C(\C)CC
- C=CB1[C@@H](C)[C@]1(C)/C(C)=C/C: ΔE = 87 ± 3 kJ/mol; barrier 261 ± 3 kJ/mol


CN(N)S/N=C(\N)CF
- C=NN.NC(CF)N=S: ΔE = 170 ± 9 kJ/mol; barrier 216 ± 3 kJ/mol
- CN=N.NC(CF)N=S: ΔE = 180 ± 9 kJ/mol; barrier 257 ± 3 kJ/mol
- C=NS/N=C(\N)CF.N: ΔE = -35 ± 3 kJ/mol; barrier 311 ± 3 kJ/mol


C/C=C(\C)C(C)(N)C#N
- C=C/C(C)=C(\C)N.[C-]#[NH+]: ΔE = 157 ± 3 kJ/mol; barrier 270 ± 3 kJ/mol
- CC[C@@]1(C)N[C@]1(C)C#N: ΔE = 32 ± 3 kJ/mol; barrier 321 ± 3 kJ/mol
- C=C/C(C)=C(/C)C#N.N: ΔE = 42 ± 3 kJ/mol; barrier 341 ± 3 kJ/mol
- C/C=C\C.CC(=N)C#N: ΔE = 89 ± 3 kJ/mol; barrier 432 ± 3 kJ/mol